Computed reactions, easiest found (gas phase, electronic energies; reactants and products apart)

**CC1=C(O)N(C)N1F.CN1C=C(C(=O)Br)O1**

| product | reaction energy (kcal/mol) | barrier (kcal/mol) | kind |
|---|---|---|---|
| Br.C=C1C(=O)N(C)N1F.CN1CC(=C=O)O1 | 19.6 ± 1.1 | 36.3 ± 2.3 | loss of hydrogen bromide |